Lowest calculated barriers found (gas phase, no zero-point energy; products apart)

**C=C/C(=C\O)C(C)O**
  C/C=C(\C=O)C(C)O   barrier 26 ± 1 kcal/mol, energy change -10 ± 1 kcal/mol
  C=CC(C=C)=CO.O   barrier 67 ± 1 kcal/mol, energy change +11 ± 1 kcal/mol
  C[C@@H]1O[C@H](C)/C1=C/O   barrier 74 ± 1 kcal/mol, energy change +10 ± 1 kcal/mol
  C=C[C@@]1(CO)O[C@@H]1C   barrier 74 ± 1 kcal/mol, energy change +14 ± 1 kcal/mol
  CC1OCC/C1=C\O   barrier 78 ± 1 kcal/mol, energy change -7 ± 1 kcal/mol

* * *

**C=C1C=CC(N)SC1**
  C=C(/C=C\C=N)CS   barrier 50 ± 2 kcal/mol, energy change +18 ± 1 kcal/mol
  CC1=CC(C=N)SC1   barrier 62 ± 1 kcal/mol, energy change -2 ± 1 kcal/mol
  CC1=CC=C(N)SC1   barrier 64 ± 1 kcal/mol, energy change -8 ± 1 kcal/mol
  C=C(C=S)C/C=C/N   barrier 68 ± 1 kcal/mol, energy change +15 ± 1 kcal/mol
  CC1=C[C@@H]2N[C@@H]2SC1   barrier 77 ± 2 kcal/mol, energy change +13 ± 1 kcal/mol
  C=C1CS[C@@H]2N[C@@H]2C1   barrier 80 ± 1 kcal/mol, energy change +17 ± 1 kcal/mol
  C1=C2CNC(C1)SC2   barrier 105 ± 1 kcal/mol, energy change +36 ± 1 kcal/mol

* * *

**F[C@@H]1CO[C@@](F)(C(=S)Br)CN1**
  F.FC1(C(=S)Br)CN=CCO1   barrier 45 ± 1 kcal/mol, energy change +12 ± 1 kcal/mol
  C=NC(F)CO/C(F)=C(\S)Br   barrier 47 ± 1 kcal/mol, energy change +26 ± 1 kcal/mol
  F.FC1(C(=S)Br)CNC=CO1   barrier 50 ± 1 kcal/mol, energy change +13 ± 1 kcal/mol
  O=CC(F)NC/C(F)=C(\S)Br   barrier 53 ± 1 kcal/mol, energy change +14 ± 1 kcal/mol